Computed reactions, easiest found (gas phase, electronic energies; products apart; closed-shell steps only; from a machine-learned potential)

CCC1=C(P)C1
  C=C(C#[PH2])CC   barrier 141 ± 2 kJ/mol   ΔE = +112 ± 2 kJ/mol  (ring opening)
  CCC1=CC1=P.[H][H]   barrier 263 ± 2 kJ/mol   ΔE = +129 ± 2 kJ/mol  (loss of hydrogen)
  C.C=C1CC1=P   barrier 327 ± 2 kJ/mol   ΔE = +66 ± 2 kJ/mol  (loss of methane)

O=C(Nc1ccc(Cl)cc1)NC1CO1
  O=C(/N=C/CO)Nc1ccc(Cl)cc1   barrier 164 ± 4 kJ/mol   ΔE = -58 ± 4 kJ/mol
  O=CCNC(=O)Nc1ccc(Cl)cc1   barrier 201 ± 4 kJ/mol   ΔE = -91 ± 4 kJ/mol
  Nc1ccc(Cl)cc1.O=C=NC1CO1   barrier 212 ± 4 kJ/mol   ΔE = +93 ± 4 kJ/mol
  CC(=O)NC(=O)Nc1ccc(Cl)cc1   barrier 254 ± 9 kJ/mol   ΔE = -163 ± 4 kJ/mol
  O=C(Nc1ccc(Cl)cc1)NC1[CH-][OH+]1   barrier 286 ± 4 kJ/mol   ΔE = +252 ± 4 kJ/mol  ([1,2] hydrogen shift)

C=NC(C)(C)C#N
  C#N.CC(C)=C=N   barrier 233 ± 2 kJ/mol   ΔE = +121 ± 2 kJ/mol  (loss of hydrogen cyanide)
  CC1(C)[C]NC=N1   barrier 302 ± 2 kJ/mol   ΔE = +109 ± 2 kJ/mol
  CN1CC1(C)C#N   barrier 367 ± 9 kJ/mol   ΔE = +65 ± 2 kJ/mol
  CC1(C)N=CC1=N   barrier 410 ± 2 kJ/mol   ΔE = +76 ± 2 kJ/mol

CBC(N)(OC)C(=O)F
  COC(N)(C#[O+])[BH-](C)F   barrier 47 ± 3 kJ/mol   ΔE = +12 ± 3 kJ/mol  ([1,3] shift of a group)